Calculated reactions, lowest barriers found (electronic energies, gas phase; relative to the pair in contact; products in contact; closed-shell steps only)

**CC1CO1.[BH4-]**

| product | barrier (eV) | reaction energy (eV) | kind |
|---|---|---|---|
| B.CC(C)[O-] | 0.83 ± 0.02 | +0.20 ± 0.02 |  |
| B.CCC[O-] | 0.98 ± 0.02 | +0.34 ± 0.02 |  |

**C=CCC1CO1.[Cl-]**

| product | barrier (eV) | reaction energy (eV) | kind |
|---|---|---|---|
| C=CCC(Cl)C[O-] | 0.92 ± 0.02 | +0.68 ± 0.02 |  |
| C=C/C=C/CO.[Cl-] | 1.76 ± 0.02 | -0.94 ± 0.02 |  |
| C=CCC(Cl)O[CH2-] | 2.66 ± 0.02 | +2.43 ± 0.02 |  |

**N#Cc1ccc(C2CO2)cc1.[Br-]**

| product | barrier (eV) | reaction energy (eV) | kind |
|---|---|---|---|
| CC(=O)c1ccc(C#N)cc1.[Br-] | 2.74 ± 0.09 | -1.32 ± 0.04 |  |
| C=Cc1ccc(C#N)cc1.[O-]Br | 2.94 ± 0.04 | +2.22 ± 0.04 |  |

**C=CCC1CO1.[CH2-]C#N**

| product | barrier (eV) | reaction energy (eV) | kind |
|---|---|---|---|
| C=CCC([O-])CCC#N | 0.51 ± 0.03 | -1.64 ± 0.03 |  |
| C=C/C=C/C[O-].CC#N | 0.62 ± 0.03 | -0.55 ± 0.03 |  |
| C=CCC(C[O-])CC#N | 0.71 ± 0.03 | -1.47 ± 0.03 |  |
| N#CCC[CH-]CC1CO1 | 0.98 ± 0.03 | +0.51 ± 0.03 | addition |
| C=CCC1[CH-]O1.CC#N | 1.10 ± 0.03 | +0.94 ± 0.03 | hydrogen transfer between molecules |
| C=[C-]CC1CO1.CC#N | 1.15 ± 0.03 | +1.01 ± 0.03 | hydrogen transfer between molecules |
| C=CC[CH-]OCCC#N | 1.86 ± 0.03 | +0.46 ± 0.03 |  |
| C=CCC(CC#N)O[CH2-] | 2.78 ± 0.04 | +0.39 ± 0.03 |  |

**C=CC1CO1.C[O-]**

| product | barrier (eV) | reaction energy (eV) | kind |
|---|---|---|---|
| CO.[CH2-]/C=C1\CO1 | 0.32 ± 0.01 | +0.29 ± 0.01 | hydrogen transfer between molecules |
| C=[C-]C1CO1.CO | 0.43 ± 0.01 | +0.39 ± 0.01 | hydrogen transfer between molecules |
| [CH2-]/C=C\OCOC | 1.72 ± 0.01 | -0.32 ± 0.01 |  |

**C=[N+]([O-])[O-].COCC1=CC(=O)C=CC1=O**

| product | barrier (eV) | reaction energy (eV) | kind |
|---|---|---|---|
| COCC1=CC([O-])(C[N+](=O)[O-])C=CC1=O | 0.08 ± 0.05 | -0.15 ± 0.05 | addition |
| COCC1=CC(=O)C(C[N+](=O)[O-])C=C1[O-] | 0.22 ± 0.05 | -0.70 ± 0.05 | addition |

**NCC1CO1.[Cl-]**

| product | barrier (eV) | reaction energy (eV) | kind |
|---|---|---|---|
| NCC(Cl)C[O-] | 0.99 ± 0.02 | +0.61 ± 0.02 |  |
| Cl.N/C=C\C[O-] | 1.80 ± 0.02 | +1.07 ± 0.02 |  |
| C=CCN.[O-]Cl | 3.07 ± 0.02 | +2.25 ± 0.02 |  |

**[Cl-].[SiH3]C1CO1**

| product | barrier (eV) | reaction energy (eV) | kind |
|---|---|---|---|
| [O-]C([SiH3])CCl | 0.90 ± 0.02 | +0.60 ± 0.02 |  |